Calculated reaction energies (gas phase, electronic energies; products apart; closed-shell steps only; ±0.6 kcal/mol)

reaction, reaction energy (kcal/mol)
C=CC(N)CC(N)N>>C[C@@H]1N[C@@H](N)C[C@H]1N  -13.0
C=CC(N)CC(N)N>>C=CC(N)CC=N.N  +13.9
C=CC(N)CC(N)N>>C=C.N=CCC(N)N  +21.1
CCC(C)(Cl)CC=O>>CC/C(C)=C/C=O.Cl  +16.1
CCC(C)(Cl)CC=O>>C=C(CC)CC=O.Cl  +20.6
CCC(C)(Cl)CC=O>>C/C=C(\C)CC=O.Cl  +18.9
CCC(C)(Cl)CC=O>>C/C=C(/C)CC=O.Cl  +19.0
CCC(C)(Cl)CC=O>>C/C=C(\C)Cl.C=CO  +32.3
CCC(C)(Cl)CC=O>>C=C(Cl)CC.C=CO  +33.5
CCC(C)(Cl)CC=O>>CCC(C)(Cl)/C=C/O  +8.5
CCC(C)(Cl)CC=O>>C[C@@]1(Cl)CC[C@@H](O)C1  -7.2
CCC(C)(Cl)CC=O>>CC(C)(Cl)CCC=O  -2.0
C=C=C(C=C)C(N)=O>>C=C1CC=C1C(N)=O  -3.0
C=C=C(C=C)C(N)=O>>C=C=C(C=C)C(=N)O  +13.5
C=C=C(C=C)C(N)=O>>C#C/C(C=C)=C(/N)O  +15.9
C=C=C(C=C)C(N)=O>>C=CC#CC.N=C=O  +15.2
C=C=C(C=C)C(N)=O>>C=CC1(C=C)NC1=O  +24.9
C=C=C(C=C)C(N)=O>>C#C/C(C=C)=C(\[NH3+])[O-]  +35.1
C=C=C(C=C)C(N)=O>>NC(=O)C1=CCC=C1  -31.4
C=C=C(C=C)C(N)=O>>C=C=C=CC.N=C=O  +25.8
C=C=C(C=C)C(N)=O>>C=C=CC=C.N=C=O  +17.1
NCCC(S)SCO>>NCCC([S-])[SH+]CO  +33.4
NCCC(S)SCO>>NCCC=S.OCS  +21.6
NCCC(S)SCO>>C=O.NCCC(S)S  +20.6
NCCC(S)SCO>>NC/C=C/SCO.S  +20.0
NCCC(S)SCO>>C=CC(S)SCO.N  +17.6
NCCC(S)SCO>>NCC[CH-][SH+]SCO  +37.1
NCCC(S)SCO>>C=S.NCCC(O)S  +24.2
NCCC(S)SCO>>CCN.OCSC=S  +13.0
OC1CCO[SiH2]1>>C=CCO[SiH2]O  -27.2
OC1CCO[SiH2]1>>C1=C[SiH2]OC1.O  +3.3
OC1CCO[SiH2]1>>O=CCC[O+]=[SiH-].[H][H]  +54.7
OC1CCO[SiH2]1>>C=CC(O)[SiH2]O  +1.2
OC1CCO[SiH2]1>>CCO[SiH2]C=O  +8.4
OC1CCO[SiH2]1>>O=C1CCO[SiH2]1.[H][H]  +25.2
C=C1CC=C1C(F)NCCC>>C=C1CC=C1/C=N/CCC.F  +9.3
C=C1CC=C1C(F)NCCC>>C=C=C(C=C)C(F)NCCC  +4.7
C=C1CC=C1C(F)NCCC>>C=C1[C@@H]2C[C@]12[C@@H](F)NCCC  +23.0
C=C1CC=C1C(F)NCCC>>C=CCC#CC(F)NCCC  +10.1
C[C@@H]1CN2CN[C@@H]2[C@H]1C(=O)Cl>>C[C@@H]1CN2CN[C@@H]2C1=C=O.Cl  +29.5
C[C@@H]1CN2CN[C@@H]2[C@H]1C(=O)Cl>>C=NC[C@@H](C)[C@@H](C=N)C(=O)Cl  -0.6
C[C@@H]1CN2CN[C@@H]2[C@H]1C(=O)Cl>>C=N.C[C@@H]1CN=C[C@H]1C(=O)Cl  +4.4
C[C@@H]1CN2CN[C@@H]2[C@H]1C(=O)Cl>>C[C@@H]1CN2CN[C@@H]2/C1=C(\O)Cl  +17.2
CCN1C[C@@]12C=CC[C@@H]2N>>C/C=N/CC1=CCCC1N  -17.1
CCN1C[C@@]12C=CC[C@@H]2N>>C/C=C\C1(C=N)CN1CC  +12.9
CCN1C[C@@]12C=CC[C@@H]2N>>CC[NH+]1[CH-]C12C=CCC2N  +46.9
CCN1C[C@@]12C=CC[C@@H]2N>>CCNCC1=C=CCC1N  +51.8
CCN1C[C@@]12C=CC[C@@H]2N>>CCN1CC1/C=C\CC=N  +15.3